Computed reactions and their energies (electronic energies, gas phase; products apart; closed-shell steps only; from a machine-learned potential, ±3 kJ/mol)

{
  "reactant": "C=C(S)CCONCC",
  "reactions_kj_mol": [
    {
      "product": "C=C(S)CCO.CC=N",
      "reaction_energy": -94
    },
    {
      "product": "C=C.C=C(S)CCON",
      "reaction_energy": 98,
      "type": "loss of ethylene"
    }
  ]
}